Loss of formaldehyde, calculated (gas phase, no zero-point energy; products apart; closed-shell steps only)

barrier, reaction energy in kcal/mol
C#COC(=C)OCO → C#COC(=C)O.C=O: 47.6 ± 0.3, 13.7 ± 0.3
C/C(S)=C(/C(=O)Cl)P(C)CO → C/P=C(\C(=O)Cl)C(C)S.C=O: 46.7 ± 0.8, 24.8 ± 0.8
CNC(CO)C(C)=N → C=O.CN/C=C(/C)N: 46.2 ± 0.6, 20.7 ± 0.6
C#COC(=C)OCO → C#COC(C)=O.C=O: 24.2 ± 0.3, -11.8 ± 0.3
C=C(OC)C(=O)SC → C=C=C(O)SC.C=O: 84.1 ± 0.6, 50.4 ± 0.6
CC[C@@H]1CC[C@]1(C)C(=O)CO → C=O.CC[C@@H]1CC[C@]1(C)C=O: 101.3 ± 2.1, 26.4 ± 0.4
C/C(F)=C(/Br)CO → C/C(F)=C/Br.C=O: 82.2 ± 0.5, 20.1 ± 0.5
COC(C)(C)[SiH](C)N → C=O.CC(C)[SiH](C)N: 81.7 ± 2.1, 8.6 ± 0.6
COC(C)C(C)=N → C/C=C(\C)N.C=O: 53.7 ± 0.5, 15.5 ± 0.5
CCCC(=C=NC)PCO → C=O.CCCC(P)=C=NC: 54.2 ± 0.7, 20.9 ± 0.7